Isomers, calculated energies in kcal/mol (gas phase, electronic energies; best shapes found; from a machine-learned potential, ±0.6 kcal/mol)

isomer,energy
CNCC(N)C=O,0.0
CN(CO)CC=N,9.4
CN1C[C@H](N)[C@H]1O,10.1

isomer,energy
CC1=CN(C)CSS1,0.0
CC(=S)CN(C)C=S,4.9
C/C(S)=C/N(C)C=S,7.5
C=N/C=C(/C)SSC,12.1
CSC/N=C\C(C)=S,20.7

isomer,energy
CC1=N[C@H](N)[C@@H](C)[C@H]1SC#N,0.0
CC1=C(SC#N)[C@H](C)[C@@H](N)N1,0.0
CC/C(SC#N)=C(/C)NC=N,12.6

isomer,energy
CN1C[SiH2]OC1=O,0.0
C=NC(=O)O[SiH2]C,10.9
COC1=NC[SiH2]O1,22.0
CN(C=O)C[SiH]=O,33.7
C[N+]1=C(O)O[SiH-]C1,41.5
C[NH+]1C[SiH-]OC1=O,49.5
C[N+]1=C(O)O[SiH2][CH-]1,56.9

isomer,energy
C#CC(C)(F)C(N)=O,0.0
C=C=C(F)C(=N)OC,24.6
C#CC(F)C(=N)OC,27.4
C#C/C(F)=C(\N)OC,37.7
C=C=C(F)C1(N)CO1,42.5
COC(N)=C=C=CF,43.8

isomer,energy
C=C1CSC(C)N1CC,0.0
C=C1CSCCN1CC,2.4
C=CN(CC)C(=C)CS,17.2

isomer,energy
CC[C@H]1CS[C@@]1(C)CC,0.0
C=C(CC)SCCCC,5.1
C=C([CH-]C)[SH+]CCCC,78.6

isomer,energy
CC1(/C=N/O)C=CC1,0.0
C=C/C=C(/C)CN=O,5.0
C=NOC1C=C(C)C1,7.2
CC1(CN=O)C=CC1,16.1

isomer,energy
C#CC(C)(C)OC(=O)F,0.0
CC(C)=C=COC(=O)F,0.1
CC1(C)C=C1OC(=O)F,23.2

isomer,energy
CC(C(=O)O)c1ccncc1,0.0
C[C@H]1C(=O)O[C@@H]2CN=CC=C12,26.4
C[C@H]1C(=O)O[C@H]2C=NC=C[C@H]12,32.4